[R]C=CCOO (loss of water): computed barriers against R (gas phase, no zero-point energy; products apart; closed-shell steps only; lowest routes found; machine-learned potential)

R = propynyl: CC#C/C=C/COO → CC#C/C=C/C=O.O

barrier, reaction energy (kJ/mol)
R = propynyl, 202 ± 8, -252 ± 1
R = vinyl, 203 ± 8, -246 ± 1
R = amino, 203 ± 9, -267 ± 2
R = trimethylsilyl, 204 ± 9, -245 ± 3
R = cyclopropyl, 204 ± 8, -255 ± 1
R = 2-hydroxyethyl, 212 ± 9, -251 ± 1